Easiest reactions found, calculated (electronic energies, gas phase; from a machine-learned potential, ±0.6 kcal/mol)

Reactions of NC1(OCN=O)CO1
  NC1(CO)OC=NO1   barrier 23.6 kcal/mol; energy change -48.5 kcal/mol
  N=C(CO)OCN=O   barrier 29.8 kcal/mol; energy change -18.1 kcal/mol
  COC(=N)OCN=O   barrier 53.7 kcal/mol; energy change -15.9 kcal/mol
  NC1(O/C=N/O)CO1   barrier 61.4 kcal/mol; energy change -16.6 kcal/mol